Ring closure (ring of 5), calculated (gas phase, no zero-point energy; closed-shell steps only)

(barrier; kcal/mol)
C=[O+]Cc1ccccc1 | C1=CC2COCC2=C[CH+]1 | 15.6 ± 0.4
C=C=C[SiH2]C(C)(N)CC | C=C1[CH-][SiH2]C(C)(CC)[NH2+]1 | 29.3 ± 0.6
COC(=S)/C=C(\C)N=C1C=C1 | COC(=S)[C@@H]1C(C)=NC2=C[C@H]21 | 41.0 ± 0.8
C=CN(CCN)/C(O)=C/C | CC1C[CH-][N+](CCN)=C1O | 61.2 ± 0.7
C=C([O-])c1ccc(OC)cc1 | COC1=C[CH-]C2=CC1CC2=O | 101.2 ± 0.6
C=C(C)C/[O+]=C/C1CC1 | C[C+]1COC(C2CC2)C1 | 22.8 ± 0.4